Isomers, calculated energies in kcal/mol (gas phase, no zero-point energy; best shapes found; ±0.5 kcal/mol)

C#CC1=C(C)OC(C)C1  0
C=C=C(/C=C/C)C(C)=O  1
C#C/C(=C/CC)C(C)=O  5
C=C=C(C(C)=O)C1CC1  10
C#C/C(=C/CC)C(=C)O  18
C#C/C(=C(\C)O)C1CC1  19

---

CC(=S)/C=C(/C)O  0
CC(=O)/C=C(/C)S  2
CC(=O)CC(C)=S  5
C=C(S)/C=C(/C)O  14
CC(O)=C=C(C)S  31

---

CCCC1(S)CCCC1  0
CCCC1(CCC)CS1  10
CCCC(=CS)CCC  14
CCCC1(CS)CCC1  20

---

C=C(OC)C(=N)P(C#N)SC  0
C=C/C(=N/OC)P(C#N)SC  29
C=C=C(NOC)P(C#N)SC  54
CONC#CCN=C=PSC  88

---

CCOCCCC=O  0
CC1CCOCCO1  2
C=COCCOCC  21

---

O=C(Cl)/C=C/F  0
O=C/C(F)=C/Cl  13
O=C1[C@@H](F)[C@@H]1Cl  43